Isomers by computed energy, eV (gas phase, no zero-point energy; best shapes found; from a machine-learned potential, ±0.03 eV)

C[C@@]1([C@@H]2CN2)N/C1=C/Br < C[C@@](N)(C#CBr)[C@@H]1CN1 < C[C@@]12[NH2+][C-]1[C@H](Br)[C@@H]1N[C@@H]12 < C[C@@]12[NH2+][C-]1[C@@H](Br)N1C[C@H]12
0.00, 0.08, 0.90, 1.12

---

NC(Br)=C1CCCC1 < C[C@@H]1CC[C@@H]1C(=N)Br < CC1CC/C1=C(\N)Br
0.00, 0.49, 0.89